Computed activation energies (gas phase, electronic energies; relative to the pair in contact; machine-learned potential)

Start: C[Si](C)(Cl)CF.O=[N+]=O

| product | barrier (kJ/mol) | kind |
|---|---|---|
| C[Si](C)(CF)O[N+](=O)Cl | 134 ± 3 |  |
| C[Si](C)(Cl)O[N+](=O)CF | 143 ± 9 |  |


Start: C=[NH2+].C[Si](C)(Cl)Cc1ccco1

| product | barrier (kJ/mol) | kind |
|---|---|---|
| C=N.C[Si](C)(Cl)CC1C=CC=[O+]1 | 80 ± 4 | hydrogen transfer between molecules |


Start: C[Si](C)(Cl)CO.[OH3+]

| product | barrier (kJ/mol) | kind |
|---|---|---|
| C.C[Si]1(Cl)C[OH+]1.O | 33 ± 2 | loss of methane |
| C[Si]1(C)C[OH+]1.Cl.O | 227 ± 2 | loss of hydrogen chloride |